Lowest calculated barriers found (gas phase, electronic energies; reactants and products apart; closed-shell steps only)

From CC(N)CN=N.[SiH3]N1CC1

| product | barrier (kcal/mol) | reaction energy (kcal/mol) | kind |
|---|---|---|---|
| CC(N)CN(N)[SiH2]N1CC1 | 32.7 ± 0.7 | -39.0 ± 0.7 | addition |
| CC(=N)CN=N.CCN[SiH3] | 64.8 ± 0.7 | -20.7 ± 0.7 |  |

From O=CC1(O)CCNC1

| product | barrier (kcal/mol) | reaction energy (kcal/mol) | kind |
|---|---|---|---|
| C=NCC/C(O)=C\O | 44.2 ± 0.6 | 21.2 ± 0.6 |  |
| CNCCC(=O)C=O | 65.6 ± 2.1 | 9.8 ± 0.6 |  |
| O=C1CCNC1.[C-]#[O+].[H][H] | 69.0 ± 0.6 | 25.1 ± 0.6 |  |
| C=CNC/C(O)=C\O | 69.3 ± 0.6 | 23.7 ± 0.6 |  |
| O.O=CC1=CCNC1 | 72.1 ± 0.6 | 13.2 ± 0.6 | loss of water |
| O.O=C=C1CCNC1 | 87.1 ± 0.6 | 18.0 ± 0.6 | loss of water |
| O[C@H]1N2CC[C@]1(O)C2 | 88.0 ± 0.6 | 22.6 ± 0.6 |  |

From C/C=C(C)/C(CN=O)=N/C

| product | barrier (kcal/mol) | reaction energy (kcal/mol) | kind |
|---|---|---|---|
| C=NOC(C)C(C)=C=NC | 40.4 ± 0.8 | 0.6 ± 0.7 | [3,3] sigmatropic shift |
| C/C=C(C)/C(/C=N/O)=N/C | 61.1 ± 0.7 | -15.2 ± 0.7 | [1,3] hydrogen shift |
| C/N=C1\C=NO[C@H](C)[C@H]1C | 61.1 ± 0.7 | -26.6 ± 0.7 |  |

From C[C@H]1C(=S)[C@](O)(P)N=C1O

| product | barrier (kcal/mol) | reaction energy (kcal/mol) | kind |
|---|---|---|---|
| CC1C(O)=NC(O)=C1SP | 27.5 ± 2.1 | -14.0 ± 0.7 | [1,3] shift of a group |
| C[C@@H]1C(=O)N[C@@](O)(P)C1=S | 41.0 ± 0.7 | -13.0 ± 0.7 | [1,3] hydrogen shift |
| CC(C(=N)O)C(=S)C(=O)P | 51.1 ± 0.7 | 6.5 ± 0.7 |  |
| CC1C(=S)C(=P)N=C1O.O | 52.3 ± 0.7 | 5.0 ± 0.7 | loss of water |

From CCC1C=CCNC1

| product | barrier (kcal/mol) | reaction energy (kcal/mol) | kind |
|---|---|---|---|
| C=C/C=C/CC.C=N | 55.0 ± 0.6 | 32.8 ± 0.6 | retro-[4+2] cycloaddition |
| C=C(/C=C\CN)CC | 67.6 ± 0.6 | 13.6 ± 0.6 |  |
| C=NCC/C=C/CC | 71.3 ± 0.6 | 15.7 ± 0.6 |  |
| C=CCC(C=N)CC | 81.4 ± 0.6 | 9.2 ± 0.6 |  |
| C=NC/C=C\CCC | 107.1 ± 0.6 | 17.5 ± 0.6 |  |

From C#C/C(F)=C(/C)CC

| product | barrier (kcal/mol) | reaction energy (kcal/mol) | kind |
|---|---|---|---|
| C=C=C(F)/C(C)=C/C | 47.6 ± 0.6 | 0.2 ± 0.6 | [1,5] hydrogen shift |
| C=C=C(F)/C(C)=C\C | 50.4 ± 0.6 | 2.5 ± 0.6 | [1,5] hydrogen shift |
| C=C=C(F)C1(C)CC1 | 63.7 ± 2.1 | 9.2 ± 0.6 |  |
| CCC(C)=C=C=CF | 73.6 ± 0.6 | 9.6 ± 0.6 | [1,3] shift of a group |
| C=C=C(F)C(=C)CC | 78.2 ± 0.6 | 1.9 ± 0.6 | [1,5] hydrogen shift |
| C=C(C)C(F)=C=CC | 80.7 ± 0.6 | -1.4 ± 0.6 | [1,5] shift of a group |

From C[C@H](CSO)[C@H]1O[C@H]1F

| product | barrier (kcal/mol) | reaction energy (kcal/mol) | kind |
|---|---|---|---|
| C[C@@H]1CSO[C@@H](F)[C@@H]1O | 56.2 ± 0.6 | -23.0 ± 0.6 |  |
| C[C@H](CSO)[C@H](F)C=O | 59.5 ± 0.6 | -14.4 ± 0.6 |  |
| C/C(=C\C(O)F)CSO | 59.7 ± 0.6 | -11.6 ± 0.6 |  |
| C[C@H](C=S)[C@H]1O[C@H]1F.O | 61.0 ± 0.6 | 5.3 ± 0.6 | loss of water |
| CC(CSO)CC(=O)F | 64.3 ± 2.1 | -34.5 ± 0.6 |  |
| CC(CSO)C(=O)CF | 68.4 ± 2.1 | -17.2 ± 0.6 |  |

From CC[C@H](C[C@@H]1CO1)OCBr

| product | barrier (kcal/mol) | reaction energy (kcal/mol) | kind |
|---|---|---|---|
| CCC(/C=C/CO)OCBr | 61.5 ± 0.7 | -10.7 ± 0.7 |  |
| CCC(/C=C\CO)OCBr | 62.2 ± 0.7 | -9.5 ± 0.7 |  |
| CC/C=C/C1CO1.OCBr | 68.4 ± 0.7 | 17.6 ± 0.7 |  |
| C/C=C/CC1CO1.OCBr | 69.0 ± 0.7 | 17.8 ± 0.7 |  |